Ring closure (ring of 4): 12 computed examples (electronic energies, gas phase; ±0.5 kcal/mol)

(reaction energy, barrier; kcal/mol)
C=CNC(=C)N=C>>C=CNC1=NCC1  -4.0  32.1
CC1=C(C=C=O)OC1>>CC12COC1=CC2=O  27.8  35.7
C=CC(C)=C=C(S)CO>>CC1=CC/C1=C(/S)CO  -6.1  36.0
C/C=C/N=C/CN>>C[C@@H]1C=N[C@H]1CN  7.8  41.5
C=CC(=C)C(=O)OC(C)C>>CC(C)OC(=O)C1=CCC1  7.6  42.4
C=N/C(C)=C(\O)F>>CC1=NCC1(O)F  4.4  48.0
C=C(O)C(=S)OC>>COC1=C(O)CS1  23.5  48.2
C=C/C(=C\SN)CC>>CCC1=CCC1SN  7.4  48.8
C=C/C=C(\OCC)C(C)O>>CCO[C@@]1([C@@H](C)O)C=CC1  9.2  49.0
C=C(C)/N=C(\N)Br>>CC1=NC(N)(Br)C1  9.0  49.8
C=C/C=C(\O)F>>OC1(F)C=CC1  8.2  50.0
C=C1CCC1=S>>C1CC2=C1CS2  34.5  53.9